Calculated barriers for different R in [R]C1CC(=O)OC1=O (electronic energies, gas phase; closed-shell steps only; lowest routes found; ±0.6 kcal/mol)

R = methyl: CC1CC(=O)OC1=O → CC(=C=O)CC(=O)O

barrier relative to R = H, reaction energy (kcal/mol)
bromo: +2.9, +26.6
tert-butyl: -2.1, +25.6
mercapto: +0.9, +21.0
4-pyridyl: +0.2, +18.6
cyanomethyl: +3.8, +24.4
silyl: -4.8, +16.7
ethynyl: +1.2, +20.9
dimethylphosphino: -1.3, +20.6
methylthio: -0.2, +21.9
cyano: +4.3, +19.4
2-furyl: +0.2, +22.5
dimethylamino: +1.1, +27.3
isopropyl: -0.7, +25.7
oxiranyl: +2.3, +24.4
propargyl: +0.9, +25.9
isopropenyl: -0.9, +20.5
fluoromethyl: +2.0, +23.8
trifluoromethyl: +4.5, +23.8
cyclopropyl: +0.1, +24.1
chloro: +4.2, +27.1
methyl: +0.1, +25.5
ethyl: -0.5, +25.6
trifluoromethoxy: +6.5, +31.3
carbamoyl: +6.4, +21.4
methoxymethyl: +4.3, +25.1
H: 0.0, +24.0
carboxymethyl: -1.7, +25.7
difluoromethyl: +3.6, +24.5
aminomethyl: -0.6, +26.5
formyl: +4.2, +15.6
acetyl: +3.8, +16.9
2-oxopropyl: -2.8, +26.7
hydroxymethyl: +1.0, +25.7
fluoro: +8.2, +33.4
4-aminophenyl: -2.8, +22.8
4-fluorophenyl: -1.0, +20.9
propynyl: -0.1, +21.4
trimethylsilyl: -6.8, +18.7
(R = H: 67.9 kcal/mol)